Easiest reactions found, calculated (gas phase, electronic energies; reactants and products apart; closed-shell steps only; from a machine-learned potential)

reaction, barrier, reaction energy (kcal/mol)
FCOC1=NC1.OCCl >> FCOC1(OCCl)CN1  32.4 ± 0.6  -26.2 ± 0.6
FCOC1=NC1.OCCl >> ClCOC1=NC1.OCF  55.8 ± 0.6  4.1 ± 0.6
FCOC1=NC1.OCCl >> O[C@@H](Cl)[C@]1(OCF)CN1  79.2 ± 0.7  -33.8 ± 0.6
CCOC(=C=O)/C(Cl)=C/NO >> CCO/C(C(=O)O)=C(\Cl)C=N  42.9 ± 0.8  -67.0 ± 0.8
CCOC(=C=O)/C(Cl)=C/NO >> CCOC(=C=O)C(O)(Cl)C=N  43.7 ± 2.2  -40.0 ± 0.8
CCOC(=C=O)/C(Cl)=C/NO >> C=C.O=CC(=O)/C(Cl)=C/NO  44.6 ± 0.8  -2.9 ± 0.8
CCOC(=C=O)/C(Cl)=C/NO >> CCO/C([C]O)=C(Cl)/C=N\O  60.8 ± 0.8  29.4 ± 0.8
CCOC(=C=O)/C(Cl)=C/NO >> CCOC(=C=O)C(Cl)=C=N.O  73.1 ± 0.8  -12.1 ± 0.8